Calculated relative energies of isomers, kcal/mol (gas phase, electronic energies; best shapes found; from a machine-learned potential)

CCN(C=O)C(C)=N  0.0
CCN1CON=C1C  44.7 ± 0.6
CCC/N=C(/C)N=O  68.4 ± 2.1
C=C(N=O)N(C)CC  78.6 ± 0.6
CCN1CC1(C)N=O  81.4 ± 0.6
CC[N+]1=CO[N-]C1C  85.3 ± 0.6